Calculated reactions, lowest barriers found (electronic energies, gas phase; reactants and products apart; closed-shell steps only)

reaction, barrier, reaction energy (kcal/mol)
CC(C)([SiH3])P.COC1(C)CN1 >> COC(C)(C)N[SiH2]C(C)(C)P  56.3 ± 0.8  -59.1 ± 0.8
CC(C)([SiH3])P.COC1(C)CN1 >> COC(C)(N)C[SiH2]C(C)(C)P  68.7 ± 2.1  -45.5 ± 0.8
CC(=N)C(C)COCl >> C=C(N)C(C)COCl  69.9 ± 0.6  3.7 ± 0.6
CC(=N)C(C)COCl >> CC#N.CCCOCl  102.3 ± 0.6  5.6 ± 0.6
C=C(C)C(N)(CC)NC >> C=C(C)C(=N)CC.CN  58.3 ± 0.6  11.1 ± 0.6
C=C(C)C(N)(CC)NC >> C=C(C)/C(CC)=N\C.N  58.7 ± 0.6  10.5 ± 0.6
C=C(C)C(N)(CC)NC >> C=C.CNC(N)=C(C)C  61.9 ± 0.6  21.7 ± 0.6
C=C(C)C(N)(CC)NC >> C=CC.CC/C(N)=N/C  77.2 ± 0.7  8.5 ± 0.6
C=C(C)C(N)(CC)NC >> C=C(C)C(=N)NC.CC  100.1 ± 0.7  4.6 ± 0.6
C[C@H](O)[C@H](C)PO >> C/C=C(\C)PO.O  66.5 ± 0.5  12.2 ± 0.5
C[C@H](O)[C@H](C)PO >> C=CC(C)PO.O  70.8 ± 0.5  12.0 ± 0.5
C[C@H](O)[C@H](C)PO >> CCC(C)O.O=P  72.7 ± 0.5  25.7 ± 0.5
C[C@H](O)[C@H](C)PO >> CC(=O)C(C)PO.[H][H]  89.0 ± 0.5  19.3 ± 0.5
NC(N)=C=O.O=C=CC1NO1 >> N=C(N)C(=O)NC(O)C=C=O  27.6 ± 2.2  -111.1 ± 0.8
NC(N)=C=O.O=C=CC1NO1 >> N=C(N)C(=O)[C@H](C=O)[C@@H]1NO1  34.5 ± 0.8  -49.2 ± 0.8
C=C(N)/C(C)=N\OCC >> C=C(N)C(C)=N.CC=O  55.1 ± 2.1  -23.1 ± 0.6
C=C(CC)/C(CF)=C(\O)CS >> CC/C(C)=C(\CF)C(=O)CS  23.7 ± 0.8  -7.6 ± 0.8
C=C(CC)/C(CF)=C(\O)CS >> C=C(CC)C(=C=O)CF.CS  93.1 ± 0.8  17.5 ± 0.8
C=C(/N=C/S)C(O)Br >> Br.C=C(C=O)/N=C/S  30.5 ± 0.6  13.7 ± 0.6
C=C(/N=C/S)C(O)Br >> C=C(NC=S)C(O)Br  34.1 ± 0.6  -7.0 ± 0.6
C=C(/N=C/S)C(O)Br >> O[C@H](Br)C1=N[C@H](S)C1  40.9 ± 0.6  10.0 ± 0.6
C=C(/N=C/S)C(O)Br >> C=C=NCS.O=CBr  66.8 ± 0.6  27.6 ± 0.6